Calculated start, saddle point and product (gas phase, no zero-point energy; ±0.6 kcal/mol)

NC(=O)C(=O)CC=O → NC(=O)C(=O)/C=C\O

Reactant (Å):
O 1.45 -1.49 -0.77
C 0.82 -1.79 0.21
C 0.19 -0.77 1.13
C 0.21 0.59 0.48
O 0.91 1.51 0.84
C -0.75 0.76 -0.70
N -0.61 1.93 -1.34
O -1.55 -0.12 -0.98
H 0.70 -2.84 0.51
H 0.75 -0.73 2.06
H -0.84 -1.08 1.33
H -1.17 2.13 -2.14
H 0.09 2.58 -1.02

Transition state (Å), 36.9 kcal/mol above it:
O -1.75 -0.16 -1.11
C -1.79 0.73 -0.27
C -0.81 0.93 0.77
C 0.08 -0.20 0.98
O 0.35 -0.89 1.94
C 0.93 -0.34 -0.28
N 1.56 -1.45 -0.56
O 1.03 0.73 -0.94
H -2.60 1.48 -0.30
H -1.11 1.50 1.64
H 0.26 1.32 -0.31
H 2.15 -1.54 -1.37
H 1.43 -2.23 0.07

Product (Å), at -5.3 kcal/mol:
O -1.15 1.59 -1.40
C -1.50 1.49 -0.14
C -1.03 0.67 0.85
C 0.00 -0.34 0.86
O 0.28 -0.97 1.87
C 0.83 -0.69 -0.39
N 1.73 -1.64 -0.15
O 0.69 -0.16 -1.49
H -2.29 2.17 0.13
H -1.50 0.79 1.81
H -0.42 0.94 -1.58
H 2.34 -1.96 -0.88
H 1.77 -2.02 0.79

Bond lengths, start to saddle to product (Å; atoms in order): C3–H11 1.09, 1.57, 2.51; O1–H11 3.14, 2.63, 1.00